Calculated relative energies of isomers, kJ/mol (gas phase, electronic energies; best shapes found; from a machine-learned potential, ±3 kJ/mol)

CCOC(C=C=S)SC  0
CCOC=C=C(S)SC  31
CCOC(C#CS)SC  59

---

CC1(C)OBCC1Cl  0
BOC(=C)C(C)(C)Cl  122
BOC(C)(C)C(=C)Cl  132